[R]CC(=O)SC with nitrone: calculated barriers against R (gas phase, no zero-point energy; relative to separate molecules; lowest routes found; machine-learned potential, ±3 kJ/mol)

R = cyclobutyl: C=[N+](C)[O-].CSC(=O)CC1CCC1 → CSCN(C)OC(=O)CC1CCC1

R,barrier / kJ/mol,reaction energy / kJ/mol
amino,84,-92
hydroxy,85,-85
cyclobutyl,91,-88
tert-butyl,91,-91
allyl,93,-92
methoxy,96,-68